[R]C1CCCC1=O ([1,3] hydrogen shift): calculated barriers against R (gas phase, electronic energies; closed-shell steps only; lowest routes found; machine-learned potential)

R = isopropyl: CC(C)C1CCCC1=O → CC(C)C1=C(O)CCC1

| R | barrier (kcal/mol) | reaction energy (kcal/mol) |
|---|---|---|
| methylsulfinyl | 44.6 ± 0.6 | 4.2 ± 0.6 |
| formyl | 66.5 ± 0.3 | -1.5 ± 0.3 |
| silyl | 67.5 ± 0.5 | 7.7 ± 0.5 |
| acetyl | 69.6 ± 0.4 | -1.0 ± 0.4 |
| methoxycarbonyl | 70.8 ± 0.4 | -1.5 ± 0.4 |
| carboxy | 71.1 ± 0.4 | -1.3 ± 0.4 |
| dimethylphosphino | 72.8 ± 0.7 | 6.6 ± 0.6 |
| phenyl | 73.2 ± 0.5 | 5.7 ± 0.5 |
| trifluoromethyl | 73.7 ± 0.7 | 7.2 ± 0.7 |
| fluoromethyl | 73.7 ± 0.6 | 11.1 ± 0.6 |
| 2-furyl | 74.0 ± 0.4 | 2.1 ± 0.4 |
| 2-thienyl | 74.2 ± 0.8 | 4.5 ± 0.8 |
| difluoromethyl | 74.5 ± 0.7 | 9.4 ± 0.6 |
| cyclopropyl | 75.5 ± 0.4 | 8.3 ± 0.4 |
| H | 75.8 ± 0.3 | 11.5 ± 0.2 |
| mercapto | 75.9 ± 0.5 | 6.3 ± 0.5 |
| cyclobutyl | 76.2 ± 0.4 | 10.1 ± 0.4 |
| methylthio | 76.6 ± 0.6 | 7.2 ± 0.6 |
| methyl | 77.1 ± 0.3 | 10.3 ± 0.3 |
| isopropyl | 77.1 ± 0.4 | 10.6 ± 0.4 |
| ethyl | 77.5 ± 0.3 | 10.6 ± 0.3 |
| tert-butyl | 77.6 ± 0.4 | 11.5 ± 0.4 |
| bromo | 77.7 ± 0.5 | 7.9 ± 0.5 |
| chloro | 78.5 ± 0.5 | 6.9 ± 0.5 |
| carboxymethyl | 78.5 ± 0.4 | 8.9 ± 0.4 |
| methoxy | 78.6 ± 0.3 | 8.8 ± 0.3 |
| trifluoromethoxy | 78.8 ± 0.8 | 7.9 ± 0.8 |
| propargyl | 80.8 ± 0.4 | 9.3 ± 0.4 |
| amino | 81.5 ± 0.5 | 7.8 ± 0.5 |
| 2-oxopropyl | 82.5 ± 0.5 | 8.7 ± 0.4 |
| fluoro | 83.4 ± 0.5 | 8.9 ± 0.5 |
| hydroxy | 84.1 ± 0.3 | 10.1 ± 0.3 |